Lowest calculated barriers found (electronic energies, gas phase; reactants and products apart; closed-shell steps only)

# C[Si@]1(O)O[C@H]1N=O
- C[Si]1(O)O/C1=N/O: ΔE -10.6 ± 0.5 kcal/mol, barrier 50.5 ± 0.5 kcal/mol  ([1,3] hydrogen shift)


# C#CC(=N)Cl.O=C1[C@H](Cl)[C@@H]1F
- C#C[C@@](N)(Cl)OC1=C(Cl)[C@@H]1F: ΔE -4.4 ± 0.8 kcal/mol, barrier 29.2 ± 0.8 kcal/mol  (addition)
- F[C@H]1[C@@H](Cl)[C@]12NC(Cl)=C=CO2: ΔE -8.5 ± 0.8 kcal/mol, barrier 32.0 ± 0.8 kcal/mol  ([4+2] cycloaddition)
- C=C(OC1=C(Cl)C1F)C(=N)Cl: ΔE -28.1 ± 0.8 kcal/mol, barrier 39.8 ± 0.8 kcal/mol  (addition)
- N=C(Cl)/C=C/OC1=C(Cl)C1F: ΔE -31.1 ± 0.8 kcal/mol, barrier 40.4 ± 0.8 kcal/mol  (addition)


# CC1(C)CNC1CO
- C=C(C)CNCCO: ΔE -0.3 ± 0.6 kcal/mol, barrier 61.4 ± 2.1 kcal/mol
- C=C1NCC1(C)C.O: ΔE 8.3 ± 0.6 kcal/mol, barrier 77.4 ± 0.6 kcal/mol  (loss of water)
- C=O.CC1(C)CNC1: ΔE 23.4 ± 0.6 kcal/mol, barrier 98.1 ± 0.6 kcal/mol  (loss of formaldehyde)


# C/C=C(/CF)OC(C)=O
- C=CC(=O)CF.CC=O: ΔE 28.4 ± 0.6 kcal/mol, barrier 64.0 ± 0.7 kcal/mol  (loss of acetaldehyde)